Calculated relative energies of isomers, kJ/mol (gas phase, electronic energies; best shapes found; ±2 kJ/mol)

CC1OC=CCS1  0
C1C[C@@H]2OC[C@@H]2S1  19
C=CSCCC=O  31
C=CC1OCCS1  31
C1=COCCSC1  36
C=CSC/C=C\O  64
C=CCOCC=S  121